Computed activation energies (electronic energies, gas phase; closed-shell steps only)

product, barrier (kJ/mol)

CCC1=C(F)C(CO)NC1=O
C=O.CCC1C(=O)NC=C1F	223 ± 3
CCC1=C(F)C(N)COC1=O	225 ± 3
CCC1=C([O-])[NH2+]C(CO)=C1F	291 ± 3
CC/C=C(\F)C1COC(=O)N1	376 ± 3
C=O.CCC1=C(F)CNC1=O	407 ± 3
CCC1=C(F)C=NC1=O.CO	519 ± 3


C#C[SiH](S)OCC
C=C1S[SiH]1OCC	237 ± 2
C#C[SiH](O)S.C=C	284 ± 2
C[C@H]1C=C[Si@H](S)O1	308 ± 9
C[C@H]1C=C[Si@@H](S)O1	314 ± 9
S[SiH]1C=CCCO1	357 ± 2


CC1([SiH3])OCCO1
C=C([SiH3])OCCO	257 ± 2
CC(=[SiH2])OCCO	260 ± 2
CC(=O)[SiH3].CC=O	326 ± 2
CC(=O)OCC[SiH3]	363 ± 9
C[C@]12OC[C@H](O1)[SiH2]2.[H][H]	371 ± 2


CC1(B(O)O)OCCO1
CC1=[O+]CCO[B-]1(O)O	87 ± 3
C=C(OCCO)B(O)O	279 ± 3
CC(=O)B(O)O.CC=O	328 ± 3
CC1(O)OCCOB1O	330 ± 3
C=COC(C)(O)B(O)O	342 ± 3
C.O[B-](O)=C1OCC=[O+]1	381 ± 9


CN1[C@H](CN)[C@@]1(N)Cl
CN1C(=N)C1CN.Cl	104 ± 2
CN1[C-](C[NH3+])C1(N)Cl	289 ± 2


CB1CS1
CBC=S	227 ± 1
C=BCS	251 ± 1
CCB=S	257 ± 9
C[B-]1=C[SH+]1	272 ± 1
C=BSC	274 ± 1